Computed reactant, transition state and product (electronic energies, gas phase; ±0.5 kcal/mol)

C#CC(C)(OCC)C(C)C → C=C=C(C)C(C)C.CC=O (loss of acetaldehyde)

26
reactant, positions in Å
C -2.670 0.227 0.345
C -1.470 0.325 0.264
C -0.003 0.465 0.167
C 0.459 1.607 1.069
O 0.638 -0.756 0.529
C 0.367 -1.260 1.827
C 0.880 -2.680 1.871
C 0.419 0.696 -1.299
C -0.016 -0.456 -2.195
C -0.097 2.018 -1.855
H -3.726 0.140 0.410
H 0.231 1.391 2.110
H -0.045 2.533 0.806
H 1.536 1.736 0.961
H 0.868 -0.653 2.585
H -0.709 -1.232 2.022
H 0.700 -3.112 2.855
H 1.949 -2.706 1.671
H 0.373 -3.288 1.125
H 1.511 0.722 -1.267
H 0.383 -0.313 -3.199
H -1.103 -0.493 -2.268
H 0.337 -1.410 -1.814
H 0.175 2.105 -2.906
H 0.315 2.881 -1.334
H -1.185 2.063 -1.787

26
transition state, 44.5 kcal/mol above the reactant
C -1.939 -0.381 1.178
C -1.370 0.501 0.474
C -0.071 0.889 0.186
C 0.461 2.076 0.949
O 0.923 -0.427 1.004
C 0.370 -1.313 1.780
C 0.453 -2.764 1.360
C 0.446 0.736 -1.233
C -0.073 -0.520 -1.913
C 0.102 1.973 -2.064
H -2.895 -0.736 1.510
H 0.208 1.986 2.002
H 0.030 3.001 0.566
H 1.543 2.119 0.844
H 0.474 -1.131 2.857
H -0.948 -1.087 1.688
H -0.130 -3.394 2.031
H 1.490 -3.098 1.386
H 0.080 -2.890 0.345
H 1.532 0.668 -1.138
H 0.365 -0.614 -2.906
H -1.157 -0.479 -2.022
H 0.182 -1.407 -1.337
H 0.477 1.849 -3.080
H 0.541 2.880 -1.655
H -0.979 2.108 -2.117

26
product, -2.0 kcal/mol relative to the reactant
C -2.174 -0.800 1.412
C -1.315 0.013 0.847
C -0.453 0.833 0.298
C 0.157 1.953 1.101
O 2.631 -0.382 0.714
C 1.884 -1.051 1.388
C 1.439 -2.434 1.026
C -0.010 0.694 -1.145
C -0.591 -0.534 -1.828
C -0.343 1.954 -1.942
H -3.237 -0.595 1.394
H -0.118 1.877 2.149
H -0.178 2.922 0.731
H 1.245 1.917 1.016
H 1.494 -0.657 2.343
H -1.848 -1.701 1.916
H 0.348 -2.469 1.006
H 1.772 -3.131 1.796
H 1.842 -2.722 0.060
H 1.081 0.592 -1.114
H -0.200 -0.620 -2.842
H -1.678 -0.465 -1.887
H -0.346 -1.448 -1.288
H 0.003 1.848 -2.970
H 0.130 2.840 -1.522
H -1.422 2.117 -1.962

Changing bonds at start, saddle and product (Å; atoms numbered as listed): C3-O5 1.43, 1.84, 3.34; C6-H16 1.09, 1.34, 3.83; C1-H16 2.96, 1.32, 1.08


N/C=C(\CCl)C1CC1 → C=C(C=N)C1CC1.Cl (loss of hydrogen chloride)

18
reactant, positions in Å
C -1.769 0.489 -1.338
C -1.159 -0.823 -1.754
C -1.130 -0.412 -0.312
C 0.138 -0.005 0.342
C 1.319 -0.569 0.043
C 0.068 1.045 1.394
Cl 0.185 0.357 3.075
N 2.524 -0.241 0.655
H -1.230 1.387 -1.605
H -2.844 0.577 -1.343
H -1.825 -1.623 -2.039
H -0.234 -0.781 -2.307
H -1.830 -0.931 0.333
H 1.384 -1.306 -0.746
H 0.893 1.750 1.325
H -0.875 1.582 1.365
H 3.258 -0.910 0.508
H 2.446 0.014 1.627

18
transition state, 18.0 kcal/mol above the reactant
C -1.922 0.485 -1.334
C -1.163 -0.691 -1.881
C -1.117 -0.381 -0.409
C 0.147 0.134 0.187
C 1.314 -0.658 0.079
C 0.211 1.243 0.982
Cl 0.830 0.427 3.368
N 2.261 -0.576 0.974
H -1.532 1.468 -1.549
H -2.997 0.416 -1.284
H -1.720 -1.558 -2.199
H -0.277 -0.478 -2.464
H -1.684 -1.049 0.228
H 1.415 -1.392 -0.714
H 1.153 1.709 1.214
H -0.681 1.805 1.217
H 3.069 -1.171 0.905
H 2.011 -0.132 1.903

18
product, +9.1 kcal/mol relative to the reactant
C -2.043 0.489 -1.297
C -1.156 -0.445 -2.074
C -1.120 -0.433 -0.564
C 0.092 0.074 0.130
C 1.189 -0.903 0.263
C 0.240 1.323 0.584
Cl 1.912 0.672 3.896
N 2.055 -0.847 1.199
H -1.794 1.538 -1.321
H -3.098 0.272 -1.259
H -1.606 -1.295 -2.562
H -0.314 -0.007 -2.589
H -1.583 -1.289 -0.091
H 1.214 -1.695 -0.489
H 1.164 1.640 1.045
H -0.560 2.043 0.503
H 2.742 -1.590 1.119
H 1.983 0.057 2.732

Bond lengths, start to saddle to product (Å; atoms in order): C6-Cl7 1.82, 2.60, 3.77; N8-H18 1.01, 1.06, 1.78; Cl7-H18 2.71, 1.96, 1.32